Easiest reactions found, calculated (gas phase, no zero-point energy; relative to separate molecules; products apart, ions in contact; closed-shell steps only)

From CC#CN(CN)CCN
1. C=N.CC=C=NCCN; barrier 40.7 ± 0.6 kcal/mol   ΔE = 9.4 ± 0.6 kcal/mol
2. C[C@H]1[C]N(CN)C[C@@H]1N; barrier 56.1 ± 0.7 kcal/mol   ΔE = -6.5 ± 0.6 kcal/mol
3. CC1[C]N(CN)CCN1; barrier 57.9 ± 0.7 kcal/mol   ΔE = -0.8 ± 0.6 kcal/mol
4. C=N.CC#CNCCN; barrier 61.3 ± 0.7 kcal/mol   ΔE = 20.6 ± 0.6 kcal/mol
5. C=[NH2+].CC#C[N-]CCN; barrier 66.9 ± 2.1 kcal/mol   ΔE = 64.8 ± 2.1 kcal/mol  (dissociation)

---

From CCC(C)(O)OC(C)C
1. CC(C)O.CCC(C)=O; barrier 43.1 ± 0.4 kcal/mol   ΔE = 9.2 ± 0.4 kcal/mol
2. C/C=C(/C)O.CC(C)O; barrier 65.9 ± 0.4 kcal/mol   ΔE = 19.8 ± 0.4 kcal/mol
3. C=C(CC)OC(C)C.O; barrier 67.5 ± 0.4 kcal/mol   ΔE = 17.4 ± 0.4 kcal/mol  (loss of water)
4. C.CCC(=O)OC(C)C; barrier 78.5 ± 0.4 kcal/mol   ΔE = -6.1 ± 0.4 kcal/mol  (loss of methane)
5. CC.CC(=O)OC(C)C; barrier 79.4 ± 0.4 kcal/mol   ΔE = -3.8 ± 0.4 kcal/mol  (loss of ethane)

---

From CC[C@H](O)[C@H]([C@@H](C)N)[C@H](C)O
1. C/C=C(/[C@@H](C)N)[C@@H](O)CC.O; barrier 74.7 ± 0.8 kcal/mol   ΔE = 17.8 ± 0.8 kcal/mol  (loss of water)

---

From CCC1(F)OCC1(C)C
1. C/C=C1/OCC1(C)C.F; barrier 51.9 ± 0.6 kcal/mol   ΔE = 21.0 ± 0.6 kcal/mol  (loss of hydrogen fluoride)
2. C=O.CCC(F)=C(C)C; barrier 67.3 ± 0.6 kcal/mol   ΔE = 21.7 ± 0.7 kcal/mol  (retro-[2+2] cycloaddition)
3. C/C=C(\F)C(C)(C)CO; barrier 71.3 ± 0.6 kcal/mol   ΔE = 1.4 ± 0.7 kcal/mol
4. C/C=C(\F)OCC(C)C; barrier 98.5 ± 0.6 kcal/mol   ΔE = 6.7 ± 0.6 kcal/mol

---

From CC1=CC(=N)O1.O=C(O)C[SiH3]
1. C=C1OC(=N)C1C(O)(O)C[SiH3]; barrier 39.6 ± 0.8 kcal/mol   ΔE = -4.1 ± 0.8 kcal/mol  (addition)
2. CC1=C/C(=N\C(O)(O)C[SiH3])O1; barrier 46.4 ± 0.8 kcal/mol   ΔE = 4.0 ± 0.8 kcal/mol  (addition)
3. CC1C=C(N[SiH2]CC(=O)O)O1; barrier 49.4 ± 0.8 kcal/mol   ΔE = -38.2 ± 0.8 kcal/mol  (addition)

---

From B/C(F)=C/CS.OC1(F)NCO1
1. OC/[NH+]=C(\F)O[BH2-]/C(F)=C/CS; barrier 39.3 ± 0.8 kcal/mol   ΔE = -42.8 ± 0.8 kcal/mol

---

From C#C[C@H]1C[C@@](O)(F)[C@H]1C
1. C=C=CCC(O)(F)C=C; barrier 45.6 ± 0.6 kcal/mol   ΔE = -1.1 ± 0.6 kcal/mol
2. C#C[C@@H](C)[C@H](C)C(=O)F; barrier 75.2 ± 0.6 kcal/mol   ΔE = -20.1 ± 0.6 kcal/mol
3. C#CC(CC)CC(=O)F; barrier 75.3 ± 0.6 kcal/mol   ΔE = -19.3 ± 0.6 kcal/mol

---

From CCC1NOC(Cl)=C1N
1. CC[C@H]1N[C@@]1(N)C(=O)Cl; barrier 26.6 ± 2.1 kcal/mol   ΔE = -34.0 ± 0.6 kcal/mol  ([1,3] shift of a group)
2. CC[C@H]1N[C@]1(N)C(=O)Cl; barrier 27.7 ± 2.1 kcal/mol   ΔE = -34.9 ± 0.6 kcal/mol  ([1,3] shift of a group)
3. C=C.NC1=CNOC1Cl; barrier 63.4 ± 0.7 kcal/mol   ΔE = 22.4 ± 0.6 kcal/mol  (loss of ethylene)
4. CC/C=N/O/C(Cl)=C/N; barrier 77.0 ± 0.6 kcal/mol   ΔE = 3.4 ± 0.6 kcal/mol